Retro-[2+2] cycloaddition, calculated (gas phase, no zero-point energy; products apart; closed-shell steps only)

(reaction energy, barrier; eV)
- CN1[C@H](N)O[C@]1(N)F → C/N=C/N.NC(=O)F: -0.55 ± 0.02, 1.00 ± 0.03
- S=C1CCC1CCl → C=C=S.C=CCCl: 1.19 ± 0.02, 2.32 ± 0.02
- CC(=S)C1(Cl)N=CS1 → C#N.CC(=S)C(=S)Cl: 0.19 ± 0.02, 2.34 ± 0.02
- C[C@H]1CCC(=O)[C@@]2(F)CO[C@@H]12 → C=O.CC1C=C(F)C(=O)CC1: 0.35 ± 0.03, 2.69 ± 0.03
- C[C@]1(F)CO[C@]12CO2 → C=C(C)F.O=C1CO1: 0.10 ± 0.02, 2.77 ± 0.03
- C[C@H](CN)N1O[C@@H](S)C1=O → CC(CN)N=C=O.O=CS: -1.85 ± 0.03, 1.93 ± 0.09
- NC1=NCS1 → C=S.N#CN: 0.89 ± 0.02, 2.03 ± 0.02
- CCC[C@]1(F)OC[C@H]1N → C=CN.CCCC(=O)F: -0.23 ± 0.03, 2.75 ± 0.03
- CC1(C)[C@H](O)N[C@@]1(C)N → CC(=N)N.CC(C)=CO: 0.27 ± 0.03, 3.17 ± 0.03
- CN1CC(CS)C1 → C=CCS.C=NC: 0.62 ± 0.02, 2.68 ± 0.09
- CN1CC(N)(F)N1 → C=NC.N=C(N)F: -0.76 ± 0.02, 2.16 ± 0.09
- CC[C@H]1CN([C@H](C)Cl)N1C → C=NC(C)Cl.CC/C=N/C: -0.19 ± 0.03, 2.14 ± 0.09